Reactions found by calculation (electronic energies, gas phase; reactants and products apart; ±0.7 kcal/mol)

C/C([NH2:1])=[N:2]\O.CC1(C=O)C[NH:3]1 → CC(=[NH:1])[NH:2]O.CC1(C=O)C[NH:3]1 (exchange): broken N1-H4, N3-H5; formed N2-H5, H4-N3; barrier 24.8 kcal/mol, reaction energy 6.2 kcal/mol

C/[C:1](N)=N\[OH:2].CC1([CH:3]=[O:4])CN1 → C[C@]1([C@H:3]([C@@:1](C)(N)N=[O:2])[OH:4])CN1 (addition): broken O2-H5; formed C1-C3, H5-O4; barrier 33.0 kcal/mol, reaction energy 5.6 kcal/mol

* * *

C=C1C=CC(=[S:1])/C1=C(/F)[CH3:2] → C=C1C=CC([SH:1])=C1C(F)=[CH2:2] ([1,5] hydrogen shift): broken C2-H3; formed S1-H3; barrier 27.2 kcal/mol, reaction energy 9.2 kcal/mol

F/C(=C1/C(=S)C=CC1=[CH2:1])[CH3:2] → FC(C1=C([CH3:1])C=CC1=S)=[CH2:2] ([1,5] hydrogen shift): broken C2-H3; formed C1-H3; barrier 70.1 kcal/mol, reaction energy 9.3 kcal/mol